[R]CC(F)C(F)(F)F (loss of hydrogen fluoride): calculated barriers against R (gas phase, no zero-point energy; products apart; closed-shell steps only; lowest routes found; ±3 kJ/mol)

R = isopropenyl: C=C(C)CC(F)C(F)(F)F → C=C(C)/C=C/C(F)(F)F.F

R,barrier relative to R = H / kJ/mol,reaction energy / kJ/mol
isopropenyl,-15,31
H,0,64
dihydroxyboryl,-19,55
mercapto,1,46
ethyl,-2,49
(R = H: 284 kJ/mol)